Substitution at oxygen, calculated (gas phase, no zero-point energy; relative to the pair in contact; products in contact; closed-shell steps only; machine-learned potential)

barrier, reaction energy in kcal/mol
COc1ccc(CO)cc1.O=[N+]=O | C=C1C=CC(=[O+]C)C=C1.O=[N+]([O-])O | 8.4 ± 0.9 | -14.3 ± 0.9
O=[N+]=O.OCC1CC1 | O=[N+]([O-])O.[CH2+]C1CC1 | 9.3 ± 0.6 | 0.0 ± 0.6
CP(C)CO.O=[N+]=O | O=[N+]([O-])O.[CH2+]P(C)C | 13.1 ± 0.6 | -23.5 ± 0.6
CS(=O)(=O)CO.O=[N+]=O | CS(=O)(=O)C[OH+][O-].N#[O+] | 59.5 ± 0.7 | 53.9 ± 0.6
O=[N+]([O-])CO.[Br-] | O=NCO.[O-]Br | 78.0 ± 0.5 | 60.1 ± 0.6